Calculated relative energies of isomers, kJ/mol (gas phase, no zero-point energy; best shapes found; ±2 kJ/mol)

| isomer | energy |
|---|---|
| C[C@@H]1C(Cl)=C[C@@H]1OP | 0 |
| CC1O[PH2]2C=C(Cl)C12 | 31 |
| C#C[C@@H](Cl)[C@@H](C)OP | 47 |
| C[C@@H](OP)[C@H]1C=C1Cl | 118 |

---

| isomer | energy |
|---|---|
| C[C@@]1(O)C[C@@H](O)O[C@@H]1O | 0 |
| C[C@@H]1O[C@H](O)[C@](C)(O)O1 | 1 |
| CC(=O)[C@@H](O)O[C@@H](C)O | 19 |
| C[C@@H](O)O[C@@H]1O[C@]1(C)O | 96 |

---

| isomer | energy |
|---|---|
| C=NCCNC(C)=O | 0 |
| CC1(O)C=NCCN1 | 30 |
| CC(=O)/C=N\CCN | 73 |
| C[C@@]12NCCN[C@@H]1O2 | 78 |
| CC1(O)C=N[CH-]C[NH2+]1 | 230 |

---

| isomer | energy |
|---|---|
| CC[C@@]1(O)OCO[C@@H]1N | 0 |
| CCC(=O)C(N)OCO | 16 |
| CC[C@@]1(O)[C@H](N)O[C@H]1O | 48 |
| CC[C@@]1(O)N[C@H]1OCO | 118 |